Isomers by computed energy, kcal/mol (gas phase, no zero-point energy; best shapes found; ±0.5 kcal/mol)

CC1=COC(C)=C(C)C1 < C=C1OC[C@]2(C)C[C@]12C ≈ CC1=C[C@H](C)[C@]2(C)O[C@H]12 < C=C=C(C)C/C(C)=C\O
0, 12, 12, 31